Lowest calculated barriers found (gas phase, no zero-point energy; relative to separate molecules; products apart, ions in contact; closed-shell steps only; machine-learned potential, ±3 kJ/mol)

reaction, reaction energy, barrier (kJ/mol)
C=C1SC(C)S1.N[C@]1(F)O[C@H]1Cl>>C[C@@H]1S[C@@](C)(N[C@]2(F)O[C@H]2Cl)S1  -71  201
CC#COP.CC(Cl)C[SiH3]>>C/C(=C\OP)[SiH2]CC(C)Cl  -230  187
C/C=C(\S)C(C)(O)F>>C/C=C(\S)C(C)=O.F  24  167
C/C=C(\S)C(C)(O)F>>C/C=C\S.CC(=O)F  32  342
C=C(N)[C@H](C)[C@@H](C)CC>>CC[C@H](C)[C@@H](C)C(C)=N  -15  267
C=C(N)[C@H](C)[C@@H](C)CC>>C=C([NH3+])[C-](C)C(C)CC  273  333
CC(S)N(C)F.[OH+]=C1[BH-]2CC21>>CC(SBC/C=C/O)N(C)F  -180  71
CCC(Br)(CF)OC(N)N>>Br.C/C=C(/CF)OC(N)N  82  127
CCC(Br)(CF)OC(N)N>>CCC(=O)CF.N=C[NH3+].[Br-]  10  224
CCC(Br)(CF)OC(N)N>>CCC(O)(Br)CF.N=CN  23  229
CCC(Br)(CF)OC(N)N>>C/C=C(\Br)CF.NC(N)O  61  317